Calculated reactions (electronic energies, gas phase; products apart; closed-shell steps only; machine-learned potential)

CC(=O)[NH:2]CN(C)/C=[CH:1]/CCO → C/C([O-])=[N:2]/C/[N+](C)=C\[CH2:1]CCO ([1,5] hydrogen shift): broken N2–H3; formed C1–H3; barrier 45.4 ± 0.8 kcal/mol; ΔE 25.3 ± 0.8 kcal/mol

CC(=O)NCN(C)/C=C/[CH2:1][CH2:2][OH:3] → CC(=O)NCN(C)/C=C/[CH3:1].[CH2:2]=[O:3] (loss of formaldehyde): broken C1–C2, O3–H4; formed C1–H4; barrier 92.7 ± 0.8 kcal/mol; ΔE 20.1 ± 0.8 kcal/mol

CC(/C=[CH:1]/N(C)CC(N)=O)=[CH2:2] → CC1=C[CH:1](N(C)CC(N)=O)[CH2:2]1 (ring closure (ring of 4)): formed C1–C2; barrier 39.4 ± 0.8 kcal/mol; ΔE 13.2 ± 0.8 kcal/mol

C=C(C)/C=C/N(C)CC([NH2:1])=[O:2] → C=C(C)/C=C/N(C)CC(=[NH:1])[OH:2] ([1,3] hydrogen shift): broken N1–H3; formed O2–H3; barrier 50.1 ± 0.8 kcal/mol; ΔE 11.9 ± 0.8 kcal/mol

C=C(C)/C=C/N(C)[CH2:1]C(N)=[O:2] → C=C(C)/C=C/N(C)/[CH:1]=C(\N)[OH:2] ([1,3] hydrogen shift): broken C1–H3; formed O2–H3; barrier 68.5 ± 0.8 kcal/mol; ΔE 23.1 ± 0.8 kcal/mol

C=C(C)/C=C/[N:1]([CH3:2])[CH2:3]C(N)=[O:4] → C=C(C)/C=C/[N:1]=[CH2:2].NC(=[CH2:3])[OH:4] (fragmentation): broken N1–C3, C2–H5; formed O4–H5; barrier 78.5 ± 0.8 kcal/mol; ΔE 40.0 ± 0.8 kcal/mol

C=C(C)/C=C/N(C)[CH2:1][C:2](=O)[NH2:3] → C=C(C)/C=C/N(C)[CH3:1].O=[C:2]=[NH:3] (loss of isocyanic acid): broken C1–C2, N3–H4; formed C1–H4; barrier 101.6 ± 0.8 kcal/mol; ΔE 17.9 ± 0.8 kcal/mol

CN(/C=[CH:1]/c1ccc(Cl)cc1)C[SH:2] → C/[N+](=C/[CH2:1]c1ccc(Cl)cc1)C[S-:2] ([1,5] hydrogen shift): broken S2–H3; formed C1–H3; barrier 28.3 ± 0.9 kcal/mol; ΔE 20.9 ± 0.9 kcal/mol

C[N:1](/C=C/c1ccc(Cl)cc1)C[SH:2] → C[NH+:1](/C=C/c1ccc(Cl)cc1)C[S-:2] ([1,3] hydrogen shift): broken S2–H3; formed N1–H3; barrier 36.7 ± 0.9 kcal/mol; ΔE 27.7 ± 0.9 kcal/mol

CN(/C=[CH:1]/c1ccc(Cl)cc1)C[SH:2] → C/[N+](=C\[CH2:1]c1ccc(Cl)cc1)C[S-:2] ([1,5] hydrogen shift): broken S2–H3; formed C1–H3; barrier 43.9 ± 0.9 kcal/mol; ΔE 22.6 ± 0.9 kcal/mol

CN(C[SH:3])/[CH:2]=[CH:1]/c1ccc(Cl)cc1 → CN1C[S:3][CH:1](c2ccc(Cl)cc2)[CH2:2]1 (rearrangement): broken S3–H4; formed C1–S3, C2–H4; barrier 58.0 ± 2.2 kcal/mol; ΔE -10.2 ± 0.9 kcal/mol

CC([CH2:3][N:2](C)/C=[CH:1]\O)=[CH2:4] → CC(=[CH2:3])[CH2:4][CH:1](O)/C=[N:2]/C ([3,3] sigmatropic shift): broken N2–C3; formed C1–C4; barrier 42.8 ± 0.7 kcal/mol; ΔE -9.8 ± 0.6 kcal/mol

CC([CH2:3][N:2](C)/C=[CH:1]\O)=[CH2:4] → CC(=[CH2:3])[CH2:4][CH:1](O)/C=[N:2]\C ([3,3] sigmatropic shift): broken N2–C3; formed C1–C4; barrier 49.9 ± 0.8 kcal/mol; ΔE -4.5 ± 0.6 kcal/mol

CC([CH2:3][N:2](C)/[CH:1]=C\O)=[CH2:4] → CC(=[CH2:3])[CH3:4].C[N:2]=[C:1]=CO (fragmentation): broken C1–H5, N2–C3; formed C4–H5; barrier 69.2 ± 0.7 kcal/mol; ΔE 30.2 ± 0.6 kcal/mol

CN(/C=[CH:1]/S(C)(=O)=[O:2])CF → CN(C=[C:1]=S(C)(=O)[OH:2])CF ([1,3] hydrogen shift): broken C1–H3; formed O2–H3; barrier 64.1 ± 0.7 kcal/mol; ΔE 51.3 ± 0.8 kcal/mol

CN(/C=[CH:1]/c1ccco1)[CH3:2] → C/[N+](=C/[CH2:1]c1ccco1)[CH2-:2] ([1,4] hydrogen shift): broken C2–H3; formed C1–H3; barrier 51.8 ± 0.7 kcal/mol; ΔE 32.3 ± 0.7 kcal/mol

CN(/[CH:1]=C/c1occ[cH:3]1)[CH3:2] → CN1[CH:1](/C=C2/OC=C[CH2:3]2)[CH2:2]1 (rearrangement): broken C2–H4; formed C1–C2, C3–H4; barrier 86.0 ± 0.7 kcal/mol; ΔE 29.0 ± 0.7 kcal/mol

CN(C)/C=C/c1c[cH:1][cH:2][o:3]1 → CN(C)/C=C/C(C=[C:1]=[CH2:2])=[O:3] (rearrangement): broken C1–H4, C2–O3; formed C2–H4; barrier 90.3 ± 0.7 kcal/mol; ΔE 22.7 ± 0.7 kcal/mol